Calculated relative energies of isomers, kcal/mol (gas phase, electronic energies; best shapes found; from a machine-learned potential, ±0.8 kcal/mol)

| isomer | energy |
|---|---|
| CC(=O)c1cc(-c2ccc(C#N)cc2)on1 | 0.0 |
| N#Cc1ccc(-c2cc(CC=O)no2)cc1 | 6.7 |
| N#Cc1ccc(-c2cc(C3CO3)no2)cc1 | 29.1 |

---

| isomer | energy |
|---|---|
| N=C=CC(=O)[N+](=O)[O-] | 0.0 |
| O=NOc1ccno1 | 6.2 |
| O=[N+]([O-])c1ccno1 | 13.2 |